Isomers by computed energy, kJ/mol (gas phase, no zero-point energy; best shapes found)

CC1C=CSN1O < C[C@H]1[C@H]2CSN1O2 < C[C@@H]1N=[S+]C[C@H]1[O-] < C=CC1C[SH]=NO1
0, 62 ± 2, 82 ± 9, 185 ± 2

C/C=C(\COC=O)C(C)=N < CC(=N)C1=COCOC1C < C=C(N)C1=COCOC1C < C[C@H]1OCOC[C@@]12CC2=N
0, 20 ± 3, 46 ± 3, 142 ± 3

CC1(C=C=S)CCO1 < CC1=C=C(S)OCC1 < CC1(C#CS)CCO1
0, 57 ± 2, 61 ± 2

C[C@H]1C=C(C=S)[C@H]1/N=C/Cl < C[C@H]1C=C=CS[C@H]1/N=C/Cl < CC(C=C=CS)/C=N\[C]Cl
0, 52 ± 3, 164 ± 3